Computed reactions and barriers (electronic energies, gas phase; reactants and products apart; ±0.7 kcal/mol)

CC1(C)N=C1N.ClC([NH2:1])=[S:2] → CC1(C)N=C1N.ClC(=[NH:1])[SH:2] (hydrogen shift, carried by another molecule): broken N1–H3; formed S2–H3; barrier 17.4 kcal/mol   ΔE +9.3 kcal/mol

CC1(C)N=C1[NH2:1].S=[C:3](Cl)[NH2:2] → CC1(C)N=C1[NH:1][C:3]([S-])(Cl)[NH3+:2] (addition): broken N1–H4; formed N1–C3, H4–N2; barrier 50.1 kcal/mol   ΔE +10.1 kcal/mol